Isomers by computed energy, kJ/mol (electronic energies, gas phase; best shapes found; ±2 kJ/mol)

isomer,energy
CC(=N)[SiH2]C(=O)F,0
C/C=[NH+]/[SiH]=C(\[O-])F,27
C/C(N)=[SiH]/C(=O)F,47
CC(=N)[SiH2]O[C]F,94

isomer,energy
CC1=C[C@@H](N)C[C@@H]1O,0
C[C@]1(N)C=CC[C@@H]1O,2
C/C(N)=C/CCC=O,13
C=CCC(C)(N)C=O,33
C[C@]12N[C@H]1CC[C@@H]2O,37

isomer,energy
COSC(=O)CC(C)Cl,0
CCC(Cl)C(=O)SOC,11
CC/C(Cl)=C(\O)SOC,77

isomer,energy
CO/C(C)=C(\F)C=O,0
C[C@H]1OC[C@]1(F)C=O,7
COC(C)C(F)=C=O,66

isomer,energy
CCB(C)C#N,0
CBN=C=CC,63
CBC(C)C#N,64
CBC(C)=C=N,123
CC1C2=[NH+][B-]21C,188

isomer,energy
CC/C=N/CCC(=O)ON,0
NO[C@]12CCN[C@H](CC1)O2,2
CCC1(ON)CCN=CO1,20
NOC1(O)CCC=NCC1,29
C=N[C@@H]1CC[C@@](C)(ON)O1,56
NCCC1(ON)CC=CO1,71
NOC1=CCNC(O)CC1,76